Easiest reactions found, calculated (gas phase, no zero-point energy; reactants and products apart)

FC1CC(Cl)=N1.O=CCC1CC1
1. F[C@H]1C[C@@](Cl)(O/C=C/C2CC2)N1; barrier 32 ± 1 kcal/mol, ΔE = -12 ± 1 kcal/mol  (addition)
2. O[C@H](CC1CC1)[C@]1(Cl)CC(F)=N1; barrier 49 ± 1 kcal/mol, ΔE = -21 ± 1 kcal/mol  (addition)
3. FC1=NC(Cl)(OCCC2CC2)C1; barrier 49 ± 1 kcal/mol, ΔE = -14 ± 1 kcal/mol  (addition)
4. FC1C=C(Cl)N1.O=CCC1CC1; barrier 73 ± 1 kcal/mol, ΔE = 12 ± 1 kcal/mol  (hydrogen shift, carried by another molecule)

* * *

C=CC(C)(C=O)C(=C)S
1. C=C[C@]1(C)C(=S)C[C@@H]1O; barrier 36 ± 1 kcal/mol, ΔE = 6 ± 1 kcal/mol
2. C[C@H]1CC(=S)[C@]1(C)C=O; barrier 39 ± 1 kcal/mol, ΔE = -7 ± 1 kcal/mol
3. C=C1SCCC1(C)C=O; barrier 50 ± 2 kcal/mol, ΔE = -24 ± 1 kcal/mol
4. C=CC(C)(C=O)C(C)=S; barrier 57 ± 1 kcal/mol, ΔE = -4 ± 1 kcal/mol  ([1,3] hydrogen shift)